Calculated relative energies of isomers, kcal/mol (electronic energies, gas phase; best shapes found; machine-learned potential, ±0.6 kcal/mol)

N#CC1(O)CCNOC1  0.0
C=CC1(O)CONC1=N  12.7
C=CC(O)(C#N)CON  17.7
C[C@@H]1O[C@]1(C#N)CON  26.7